Computed reactions, easiest found (electronic energies, gas phase; relative to the pair in contact; products in contact; closed-shell steps only)

reactant: C=[O+]C.CS/C=C/C=O
product: C=O.CO/C=C/C=[S+]/C
reaction energy: -100 ± 3 kJ/mol
barrier: 31 ± 3 kJ/mol


reactant: C=[O+]C.O=C/C=C/OC(F)(F)F
product: C=O.C[O+](/C=C/C=O)C(F)(F)F
reaction energy: 79 ± 4 kJ/mol
barrier: 222 ± 4 kJ/mol


reactant: NC/C=C/C=O.O=N[O-]
product: N/C=C/C=C/[O-].O=[NH+][O-]
reaction energy: 107 ± 3 kJ/mol
barrier: 113 ± 3 kJ/mol

reactant: NC/C=C/C=O.O=N[O-]
product: N=O.NCC([O-])C=C=O
reaction energy: 127 ± 9 kJ/mol
barrier: 203 ± 3 kJ/mol

reactant: NC/C=C/C=O.O=N[O-]
product: NC(/C=C/[O-])CON=O
reaction energy: 93 ± 3 kJ/mol
barrier: 241 ± 3 kJ/mol

reactant: NC/C=C/C=O.O=N[O-]
product: NCC(/C=C(/[O-])O)N=O
reaction energy: -39 ± 3 kJ/mol
barrier: 253 ± 4 kJ/mol

reactant: NC/C=C/C=O.O=N[O-]
product: O=C/C=C/CON=O.[NH2-]
reaction energy: 250 ± 3 kJ/mol
barrier: 295 ± 3 kJ/mol


reactant: O=C/C=C/C1CCC1.O=N[O-]
product: [CH2-]CC(/C=C/C=O)CON=O
reaction energy: 220 ± 3 kJ/mol
barrier: 258 ± 3 kJ/mol


reactant: CC/C=C/C=O.O=[N+]=O
product: CCC1C=CO[N+](=O)O1
reaction energy: 29 ± 3 kJ/mol
barrier: 63 ± 3 kJ/mol


reactant: C=CC=O.O=[N+]=O
product: O=[N+]([O-])CC1C=[O+]1
reaction energy: 72 ± 2 kJ/mol
barrier: 107 ± 2 kJ/mol

reactant: C=CC=O.O=[N+]=O
product: O=[N+]1OC=CCO1
reaction energy: 51 ± 2 kJ/mol
barrier: 111 ± 2 kJ/mol

reactant: C=CC=O.O=[N+]=O
product: C=CC#[O+].O=NO
reaction energy: -142 ± 2 kJ/mol
barrier: 123 ± 2 kJ/mol